Easiest reactions found, calculated (gas phase, no zero-point energy; closed-shell steps only; from a machine-learned potential, ±0.8 kcal/mol)

**C=NC(/C=C/P)=N/C(=O)CC**
* C=N/C(=C/C(P)CC)N=C=O, Ea = 59.4 kcal/mol   ΔE = -7.2 kcal/mol